Calculated reactions, lowest barriers found (gas phase, electronic energies; reactants and products apart; closed-shell steps only)

{
 "reactant": "C/C=C\\C1=CCCCC1",
 "reactions_kcal_mol": [
  {
   "product": "C=CC=C1CCCCC1",
   "reaction_energy": -1.1,
   "barrier": 40.9,
   "error": 0.4,
   "type": "[1,5] hydrogen shift"
  },
  {
   "product": "C[C@H]1C=C2CCCC[C@H]21",
   "reaction_energy": 10.8,
   "barrier": 46.5,
   "error": 0.4,
   "type": "ring closure (ring of 4)"
  },
  {
   "product": "C=C.C=CC(=C)/C=C\\C",
   "reaction_energy": 46.5,
   "barrier": 67.2,
   "error": 0.4,
   "type": "retro-[4+2] cycloaddition"
  },
  {
   "product": "C=CCC(C=C)/C=C\\C",
   "reaction_energy": 26.6,
   "barrier": 89.2,
   "error": 0.4
  },
  {
   "product": "C=C(/C=C\\C)/C=C\\CC",
   "reaction_energy": 21.5,
   "barrier": 100.2,
   "error": 2.0
  }
 ]
}

---

{
 "reactant": "CNOC(N)C=O",
 "reactions_kcal_mol": [
  {
   "product": "CNO/C(N)=C\\O",
   "reaction_energy": 6.5,
   "barrier": 48.5,
   "error": 0.5
  },
  {
   "product": "CN.NC(=O)C=O",
   "reaction_energy": -41.7,
   "barrier": 54.1,
   "error": 0.5,
   "type": "loss of methylamine"
  },
  {
   "product": "C=N.NC(O)C=O",
   "reaction_energy": -19.1,
   "barrier": 59.4,
   "error": 0.5
  }
 ]
}

---

{
 "reactant": "NSCN1SC=NCS1",
 "reactions_kcal_mol": [
  {
   "product": "NSC/N=S1/CN=CS1",
   "reaction_energy": 6.6,
   "barrier": 41.9,
   "error": 2.1,
   "type": "[1,2] shift of a group"
  },
  {
   "product": "C=NC=S.NSCN=S",
   "reaction_energy": 41.6,
   "barrier": 44.0,
   "error": 2.1,
   "type": "retro-[4+2] cycloaddition"
  },
  {
   "product": "NSC/N=S1/C=NCS1",
   "reaction_energy": 16.0,
   "barrier": 53.2,
   "error": 2.1,
   "type": "[1,2] shift of a group"
  },
  {
   "product": "SN1CSN/C=N\\CS1",
   "reaction_energy": 3.0,
   "barrier": 55.1,
   "error": 0.7
  },
  {
   "product": "NSCNS/C=N\\C=S",
   "reaction_energy": 0.3,
   "barrier": 56.7,
   "error": 2.1
  }
 ]
}

---

{
 "reactant": "C=C(SC)C(=O)NPO",
 "reactions_kcal_mol": [
  {
   "product": "C=C(SC)/C(O)=N\\PO",
   "reaction_energy": 17.4,
   "barrier": 53.6,
   "error": 0.7,
   "type": "[1,3] hydrogen shift"
  },
  {
   "product": "C=C(SC)C12N=[PH]1O2.O",
   "reaction_energy": 44.6,
   "barrier": 58.8,
   "error": 0.7,
   "type": "loss of water"
  },
  {
   "product": "[CH-]=C([SH+]C)C(=O)NPO",
   "reaction_energy": 88.5,
   "barrier": 88.8,
   "error": 0.7,
   "type": "[1,3] hydrogen shift"
  }
 ]
}

---

{
 "reactant": "CNC1=CC1=O.N/C=C/C(=O)O",
 "reactions_kcal_mol": [
  {
   "product": "CN[C@]1([C@H](C=N)C(=O)O)CC1=O",
   "reaction_energy": -6.7,
   "barrier": 40.5,
   "error": 0.8,
   "type": "addition"
  },
  {
   "product": "C/N=C1/C(=O)[C@H]1[C@@H](CN)C(=O)O",
   "reaction_energy": 2.2,
   "barrier": 47.2,
   "error": 0.8,
   "type": "addition"
  }
 ]
}

---

{
 "reactant": "CP1COC1=S.O=C(O)c1conn1",
 "reactions_kcal_mol": [
  {
   "product": "CP(#CSOC(=O)c1conn1)CO",
   "reaction_energy": 15.6,
   "barrier": 34.3,
   "error": 1.0
  },
  {
   "product": "CP(CO)C(=S)OC(=O)c1conn1",
   "reaction_energy": -5.5,
   "barrier": 35.8,
   "error": 1.0
  },
  {
   "product": "CP1COC1(S)OC(=O)c1conn1",
   "reaction_energy": 1.2,
   "barrier": 40.6,
   "error": 1.0,
   "type": "addition"
  },
  {
   "product": "CP(COC=S)OC(=O)c1conn1",
   "reaction_energy": -21.8,
   "barrier": 56.6,
   "error": 1.0
  },
  {
   "product": "CP1C(=S)O[C@H]1[C@H]1ONN=C1C(=O)O",
   "reaction_energy": 7.9,
   "barrier": 76.5,
   "error": 1.1,
   "type": "addition"
  }
 ]
}